Calculated barriers (electronic energies, gas phase; relative to separate molecules)

reactant: C/C=C(\C)C1(N)C=N1
product: C/C=C(\C)C(=N)C=N
barrier: 22.1 ± 2.1 kcal/mol

reactant: C/C=C(\C)C1(N)C=N1
product: C#N.C/C=C(\C)[C]N
barrier: 26.2 ± 0.6 kcal/mol

reactant: C/C=C(\C)C1(N)C=N1
product: [CH]/N=C(N)/C(C)=C/C
barrier: 33.8 ± 0.6 kcal/mol

reactant: C/C=C(\C)C1(N)C=N1
product: C=C/C(C)=C(\N)C=N
barrier: 61.7 ± 0.6 kcal/mol


reactant: C=CCC1=CNO1.SC1=NCC1
product: S=C1CCN1CCCC1=CNO1
barrier: 24.8 ± 0.8 kcal/mol

reactant: C=CCC1=CNO1.SC1=NCC1
product: SC1(CCCC2=CNO2)CC=N1
barrier: 36.6 ± 0.8 kcal/mol


reactant: OB1SC/C(=C2\CO2)S1
product: C=C([O-])C1=[S+]B(O)SC1
barrier: 27.9 ± 2.1 kcal/mol